Lowest calculated barriers found (gas phase, electronic energies; products apart)

reaction, barrier, reaction energy (kcal/mol)
COOC(=O)CC(C)C>>C=O.CC(C)CC(=O)O,37 ± 1,-50 ± 1
CC(=O)OOCc1ccc(C#N)cc1>>CC(=O)O.N#Cc1ccc(C=O)cc1,35 ± 1,-57 ± 1
COOC(=O)CF>>C=O.O=C(O)CF,36 ± 1,-51 ± 1
COOC(=O)CF>>COO/C(O)=C\F,74 ± 1,+24 ± 1
COOC(=O)CN(C)C>>C=O.CN(C)CC(=O)O,37 ± 1,-52 ± 1
COOC(=O)CN(C)C>>CO.O=C=O.[CH]N(C)C,38 ± 2,-20 ± 1
COOC(=O)CS(C)=O>>C=O.CS(=O)CC(=O)O,38 ± 1,-53 ± 1
COOC(=O)CS(C)=O>>COO/C([O-])=C/[S+](C)O,43 ± 1,+14 ± 1
COOC(=O)CS(C)=O>>[CH2-][S+](O)CC(=O)OOC,52 ± 1,+28 ± 1
COOC(=O)CS(C)=O>>CS(=O)CC(=O)OCO,57 ± 1,-67 ± 1
COOC(=O)CS(C)=O>>[CH2-][S+]1CC(O)(OOC)O1,63 ± 1,+34 ± 1
CC(=O)OOCS>>C1OS1.CC(=O)O,33 ± 1,-24 ± 1
CC(=O)OOCS>>CC(=O)O.O=CS,34 ± 1,-61 ± 1
CC(=O)OOCS>>C=O.CC(=O)OS,39 ± 2,-26 ± 1